Computed activation energies (gas phase, no zero-point energy; machine-learned potential)

reactant: COC(C)/C(=C/C=[NH:2])[CH3:1]
product: COC(C)C(/C=C\[NH2:2])=[CH2:1]
bonds: broken C1-H3; formed N2-H3
barrier: 45 ± 1 kcal/mol

reactant: COC(C)/[C:1](C)=C/C=[NH:2]
product: CO[C@H](C)[C@@:1]1(C)C=C[NH:2]1
bonds: formed C1-N2
barrier: 59 ± 1 kcal/mol

reactant: COC(C)/C(C)=[CH:1]/C=[NH:2]
product: COC(C)C(C)=[C:1]=C[NH2:2]
bonds: broken C1-H3; formed N2-H3
barrier: 72 ± 1 kcal/mol

reactant: COC(C)/C(C)=[CH:1]/[CH:2]=[NH:3]
product: COC(C)C(C)=[CH2:1].[CH:2]#[N:3]
bonds: broken C1-C2, N3-H4; formed C1-H4
barrier: 76 ± 1 kcal/mol

reactant: COC(C)/C([CH3:1])=[CH:2]/[CH:3]=[NH:4]
product: CO[C@H](C)C(=[CH2:1])[C@@H:2]1[CH2:3][NH:4]1
bonds: broken C1-H5; formed C2-N4, C3-H5
barrier: 77 ± 2 kcal/mol

reactant: COC([CH3:1])/[C:2](C)=C/C=[NH:3]
product: CO[C@@H]1[CH2:1][C@:2]1(C)/C=C\[NH2:3]
bonds: broken C1-H4; formed C1-C2, N3-H4
barrier: 78 ± 1 kcal/mol